Isomers, calculated energies in eV (electronic energies, gas phase; best shapes found; from a machine-learned potential, ±0.03 eV)

C=C(C)CC1CONC1=O  0.00
C=C(C)CC1CON=C1O  0.20
CC1COC2=C(CON2)C1  0.56
C=C(C)CCCON=C=O  0.87
C=C(C)CC(=C=O)CON  1.27
C=C(C)CC1C[OH+]N=C1[O-]  1.79